Calculated reactions, lowest barriers found (electronic energies, gas phase; closed-shell steps only; ±1.9 kJ/mol)

From CC(C)[C@H]1CC[C@H](CO)CC1
→ CC(C)[C@@H]1CCC[C@@H](O)CC1: barrier 451 kJ/mol, ΔE = +21 kJ/mol